Calculated reactions, lowest barriers found (electronic energies, gas phase; reactants and products apart; machine-learned potential)

reaction, barrier, reaction energy (kcal/mol)
C=C=C(OC)C(C)S >> C=C[C@@]1(OC)S[C@H]1C  42 ± 1  -17 ± 1
C=C=C(OC)C(C)S >> C=O.CC#CC(C)S  52 ± 1  10 ± 1
C=C=C(OC)C(C)S >> C#C/C(=C\C)OC.S  58 ± 1  19 ± 1
C=C=C(OC)C(C)S >> COC1=C(C)SC1C  63 ± 1  -18 ± 1
B/C(F)=N/SP.BrOC1C=NC1 >> C=NCC(B/C(F)=N/SP)OBr  32 ± 1  -36 ± 1
CN1C=C/C1=C\O >> C/N=C/C=C=CO  33 ± 1  -6 ± 1
CN1C=C/C1=C\O >> C[N+]1=CC/C1=C\[O-]  46 ± 1  6 ± 1
CN1C=C/C1=C\O >> CC(O)C1=CC=N1  74 ± 2  18 ± 1
C/C(=C/F)C(=O)OC=N >> C#N.C/C(=C/F)C(=O)O  25 ± 1  2 ± 1
C/C(=C/F)C(=O)OC=N >> CC(=C=O)C(F)NC=O  30 ± 1  -5 ± 1
C/C(=C/F)C(=O)OC=N >> C=C1C(=O)O[C@@H](N)[C@@H]1F  54 ± 1  -14 ± 1
C/C(=C/F)C(=O)OC=N >> C/C(=C/F)NC=O.[C-]#[O+]  58 ± 1  -3 ± 1
C/C(=C/F)C(=O)OC=N >> CC(=C=O)CF.N=C=O  61 ± 1  5 ± 1
O=C=C1CC1.PN1C=CCC1 >> O=CC1(PN2C=CCC2)CC1  26 ± 1  -42 ± 1
O=C=C1CC1.PN1C=CCC1 >> O=C(C1=CC1)C1CCN(P)C1  34 ± 1  -9 ± 1
O=C=C1CC1.PN1C=CCC1 >> OC(=C1CC1)C1C=CCN1P  36 ± 1  -17 ± 1
O=C=C1CC1.PN1C=CCC1 >> PN1CC=CC1OC=C1CC1  36 ± 1  -7 ± 1
O=C=C1CC1.PN1C=CCC1 >> O=C(C1CC1)C1C=CCN1P  38 ± 1  -39 ± 1
O=C=C1CC1.PN1C=CCC1 >> O=C(C1=CC1)C1CCCN1P  42 ± 1  -10 ± 1
O=C=C1CC1.PN1C=CCC1 >> C=C1C[C@@H]2CCN(P)[C@@H]2C1=O  46 ± 1  -60 ± 1
CCC(O)C1=CC(=S)O1 >> CCC(O)C(=O)C=C=S  4 ± 1  -24 ± 1
CCC(O)C1=CC(=S)O1 >> C#CC(O)CC.O=C=S  37 ± 1  -15 ± 1
FC1C=CC=CO1 >> O=C/C=C\C=C/F  33 ± 1  12 ± 1
FC1C=CC=CO1 >> FC1=CC=CCO1  55 ± 1  6 ± 1
FC1C=CC=CO1 >> FC1=C[C@@H]2C[C@@H]2O1  63 ± 1  21 ± 1
FC1C=CC=CO1 >> F[C@@]12CC=C[C@@H]1O2  84 ± 1  16 ± 1
CC(=O)C1(Br)CCN1 >> Br.CC(=O)C1=NCC1  22 ± 1  17 ± 1
CC(=O)C1(Br)CCN1 >> Br.CC(=O)C1=CCN1  28 ± 1  26 ± 1
CC(=O)C1(Br)CCN1 >> Br.C=NC(=C)C(C)=O  54 ± 1  14 ± 1
CC(=O)C1(Br)CCN1 >> CC(=O)C(=N)CCBr  61 ± 1  -13 ± 1